O=[N+]([O-])c1ccc[nH]1 with 8 partners: lowest calculated barriers found (electronic energies, gas phase; reactants and products apart; closed-shell steps only)

- hydroxyborane → [O-]/[N+](OBO)=C1/CC=CN1 (barrier 106 ± 3 kJ/mol, reaction energy -135 ± 3 kJ/mol)
- hydrogen chloride → O=[N+]([O-])C1=CCC(Cl)N1 (barrier 147 ± 3 kJ/mol, reaction energy 25 ± 3 kJ/mol)
- hydrogen bromide → O=[N+]([O-])C1=CCC(Br)N1 (barrier 123 ± 3 kJ/mol, reaction energy 16 ± 3 kJ/mol)
- silane → ON(O[SiH3])c1ccc[nH]1 (barrier 163 ± 3 kJ/mol, reaction energy -116 ± 3 kJ/mol)
- methylborane → C[BH-]1O[N+]([O-])=C2C=CC[NH+]12 (barrier 110 ± 3 kJ/mol, reaction energy -139 ± 3 kJ/mol)
- phosphine → ON(OP)c1ccc[nH]1 (barrier 159 ± 9 kJ/mol, reaction energy -26 ± 3 kJ/mol)
- dimethylamine → CN(C)[N+]([O-])(O)c1ccc[nH]1 (barrier 179 ± 3 kJ/mol, reaction energy 104 ± 3 kJ/mol)
- boron trifluoride → Fc1ccc[nH]1.O=NOB(F)F (barrier 283 ± 4 kJ/mol, reaction energy 84 ± 4 kJ/mol)